C/N=C/[Si](C)(C)C with 6 partners: lowest computed barriers found (gas phase, no zero-point energy; relative to separate molecules; products apart, ions in contact)

ozone: C#[N+]C.C[Si](C)(C)OO[O-], barrier 19 ± 2 kcal/mol, ΔE -5 ± 2 kcal/mol
methanethiol: CNC(SC)[Si](C)(C)C, barrier 22 ± 1 kcal/mol, ΔE -19 ± 1 kcal/mol
dimethylborane: CB(C)C/N=C/[Si](C)(C)C.[H][H], barrier 28 ± 1 kcal/mol, ΔE 2 ± 1 kcal/mol
imidazole: CN1[C@H]2C=N[C@H](N2)[C@H]1[Si](C)(C)C, barrier 31 ± 1 kcal/mol, ΔE 5 ± 1 kcal/mol
hydrogen cyanide: C=NC(C=N)[Si](C)(C)C, barrier 35 ± 1 kcal/mol, ΔE -11 ± 1 kcal/mol
methylamine: C.C/N=C/[Si](C)(C)NC, barrier 48 ± 1 kcal/mol, ΔE -15 ± 1 kcal/mol